Computed reactions and their energies (gas phase, electronic energies; products apart; closed-shell steps only; machine-learned potential)

{"reactant": "C=C(/C=C/[SiH3])P(C)C", "reactions_kj_mol": [{"product": "CP(C)C1=CC([SiH3])C1", "reaction_energy": 40, "error": 2, "type": "ring closure (ring of 4)"}, {"product": "C=C=CC[SiH3].C=PC", "reaction_energy": 191, "error": 2}, {"product": "C=C(C1C[SiH2]1)P(C)C", "reaction_energy": 49, "error": 2}, {"product": "C=P(C)=C(C)/C=C/[SiH3]", "reaction_energy": 124, "error": 2, "type": "[1,4] hydrogen shift"}]}

* * *

{"reactant": "C=C(/C=C/CO)S(C)=O", "reactions_kj_mol": [{"product": "C/C(=C\\C=C/O)S(C)=O", "reaction_energy": -37, "error": 3, "type": "[1,5] hydrogen shift"}]}

* * *

{"reactant": "C#CC(=C)C=C", "reactions_kj_mol": [{"product": "C#CC1=CCC1", "reaction_energy": 37, "error": 1, "type": "ring closure (ring of 4)"}, {"product": "C#C.C=C=C=C", "reaction_energy": 216, "error": 1, "type": "loss of acetylene"}, {"product": "C=C1C=CC1=C", "reaction_energy": -11, "error": 1}]}

* * *

{"reactant": "C=C(C#N)/C=C/OC(C)=O", "reactions_kj_mol": [{"product": "C=C(C#N)CC=O.C=C=O", "reaction_energy": 142, "error": 3, "type": "loss of ketene"}]}